Isomers, calculated energies in kJ/mol (gas phase, no zero-point energy; best shapes found; ±2 kJ/mol)

| isomer | energy |
|---|---|
| CCC(=N)C(C)CF | 0 |
| CC[C@]1(N)[C@@H](C)[C@@H]1F | 61 |
| CC[C@@]1([NH3+])[C-](F)[C@@H]1C | 351 |

---

| isomer | energy |
|---|---|
| C[C@@H]1OC(=O)[C@@H](N)[C@]1(C)Cl | 0 |
| C[C@@]1(Cl)[C@@H](O)CC(=O)[C@H]1N | 48 |
| C[C@@H]1OC(O)=C(N)[C@]1(C)Cl | 74 |
| C[C@H](O)[C@@](C)(Cl)C(N)=C=O | 144 |
| C[C@]1(O)[C@@](C)(Cl)[C@]1(N)C=O | 155 |
| C[C@H](O)[C@]1(Cl)C[C@]1(N)C=O | 164 |

---

| isomer | energy |
|---|---|
| C=C(CC)C(C)=C(C)C | 0 |
| CCC1=C(C)C(C)(C)C1 | 6 |
| CC=C=C(C)C(C)(C)C | 41 |

---

| isomer | energy |
|---|---|
| B/C=C(/C)CC(C)(C)N | 0 |
| BC(C(=C)C)C(C)(C)N | 23 |
| C=C(C)[C@H]1[BH2-]C[C@]1(C)[NH3+] | 136 |

---

| isomer | energy |
|---|---|
| C[C@H](N)C(=O)[C@H](C)F | 0 |
| C/C(N)=C(\O)C(C)F | 35 |
| C/C(F)=C(\O)C(C)N | 35 |
| C[C@H](F)[C@]1(O)N[C@H]1C | 71 |

---

| isomer | energy |
|---|---|
| CC[C@]12CO[C@H](CN1)N2 | 0 |
| CCC1(N)COC=CN1 | 9 |
| CCC(=N)CO/C=C\N | 61 |
| CCC(=N)COCC=N | 74 |

---

| isomer | energy |
|---|---|
| C#CC1(C)CCSN1 | 0 |
| C#CC(=C)CCSN | 48 |
| CC12[C-]=C[NH+]1SCC2 | 204 |

---

| isomer | energy |
|---|---|
| CC/N=C(\Cl)CC | 0 |
| CC/N=C\C(C)Cl | 44 |
| C/C=C(\Cl)NCC | 44 |

---

| isomer | energy |
|---|---|
| C=CC(C)(C)S[SiH3] | 0 |
| CS/C(C)=C\C[SiH3] | 56 |
| C/C=C(/C[SiH3])SC | 63 |
| C=CC(C)([SiH3])SC | 76 |
| CS[C@H](C)[C@@H]1C[SiH2]1 | 108 |

---

| isomer | energy |
|---|---|
| S[C@H]1CCN[C@H]1Cl | 0 |
| SC1(Cl)CCCN1 | 8 |
| N=CC(S)CCCl | 44 |